Isomers, calculated energies in kcal/mol (gas phase, no zero-point energy; best shapes found; ±0.6 kcal/mol)

C=NC1(C)CC(=S)N1C  0.0
CC(=S)N(C)C1=NCC1  3.0
C=NC(=C)N(C)C(C)=S  5.0
C=C=NCS/C(C)=N/C  19.8

C=C(C=O)/N=C/N  0.0
N/C=N/C1=COC1  29.4
N=CNC1=COC1  32.0
N[C@@H]1N=C2CO[C@H]21  70.8

C[C@@]1(CCO)CC[C@@H](F)C1  0.0
CC1(CCF)CCOCC1  6.8
CCC(C)(CC=O)CCF  8.3
C=CC(C)(CCO)CCF  21.0

C[C@@]1(N)CN[C@H](Br)C1=O  0.0
C[C@@]1(N)CN=C(Br)[C@@H]1O  8.3
C[C@@]1(N)CN[C@@H]1C(=O)Br  18.4
CC(=N)CN/C(Br)=C\O  24.9
C[C@@]1(N)CN[C@]2(Br)O[C@H]12  25.7

C[C@@H]1P[C@@]2(C)OCC[C@@H]12  0.0
CC1=PC(C)CCCO1  0.8
C=CCC(C)PC(C)=O  2.3
C=C1OCCCC(C)P1  5.6
C=CCC(C)PC(=C)O  14.4
C=C(OCCC)/P=C/C  17.1
C=C=PC(C)CCCO  24.9

C=NC(N)F  0.0
CN1NC1F  34.3
C/N=C/NF  48.4
C/N=[NH+]/[CH-]F  54.2